Computed reactions, easiest found (gas phase, no zero-point energy; products apart; ±0.6 kcal/mol)

Start: CC=C=C(NO)SN

| product | barrier (kcal/mol) | reaction energy (kcal/mol) |
|---|---|---|
| CC=C=C=NO.[NH3+][S-] | 38.3 | +39.5 |
| C/C=C/C(=N/O)SN | 43.7 | -29.8 |